Lowest calculated barriers found (electronic energies, gas phase; products apart; closed-shell steps only)

{"reactant": "C=C=C1[C@@H]2[C@H](C)NP(F)[C@]12Cl", "reactions_ev": [{"product": "C=C=C1[C@@H]2[C@H](C)N=P[C@]12Cl.F", "reaction_energy": 1.99, "barrier": 2.63, "error": 0.03, "type": "loss of hydrogen fluoride"}, {"product": "C=CC1=C(Cl)[C@H]1[C@H](C)/N=P\\F", "reaction_energy": 0.76, "barrier": 2.89, "error": 0.04}, {"product": "C=C1C2=C(Cl)[C@H]2[C@H](C)NP1F", "reaction_energy": 0.34, "barrier": 3.33, "error": 0.09, "type": "[1,3] shift of a group"}]}

---

{"reactant": "CN(S)C(O)C(C)(C)CBr", "reactions_ev": [{"product": "CC(C)(C=O)CBr.CNS", "reaction_energy": 0.51, "barrier": 1.91, "error": 0.03}]}

---

{"reactant": "CCC1(C)C=C1OC", "reactions_ev": [{"product": "CC/C(C)=C/[C]OC", "reaction_energy": 0.16, "barrier": 1.26, "error": 0.02, "type": "ring opening"}]}